Isomers, calculated energies in kcal/mol (gas phase, electronic energies; best shapes found; ±0.6 kcal/mol)

isomer,energy
NCC1=C(Cl)CC(O)C1,0.0
C/C(Cl)=C(/CN)CC=O,7.5
C/C(CN)=C(/Cl)CC=O,9.2
C=C(CN)C(Cl)CC=O,9.4

---

isomer,energy
CC/N=C(/S)C=O,0.0
C/C=N\C(S)=C/O,2.4
C/C=[NH+]\C([S-])=C/O,22.4

---

isomer,energy
CCC1=N[C@](N)(Cl)[C@H](Cl)C1,0.0
C/C=C1/C[C@@H](Cl)[C@@](N)(Cl)N1,5.4
CCC(=N)CC(Cl)C(=N)Cl,16.1

---

isomer,energy
O=CCOCF,0.0
O/C=C/OCF,9.9
[CH2-]/[O+]=C\C(O)F,53.8